Computed reactions and their energies (gas phase, electronic energies; products apart; closed-shell steps only; machine-learned potential, ±0.6 kcal/mol)

**C=C1NC(C)(C)P1N**
→ CC1=P(=N)C(C)(C)N1: reaction energy 23.8 kcal/mol  ([1,4] hydrogen shift)
→ C=C([NH-])P(=[NH2+])=C(C)C: reaction energy 48.1 kcal/mol  (ring opening)


**CCCC(C#N)OC**
→ C=O.CCCC=C=N: reaction energy 35.3 kcal/mol  (loss of formaldehyde)
→ C=CC.COC=C=N: reaction energy 56.1 kcal/mol  (loss of propene)
→ CO[C@@H]1[C]N[C@H](C)C1: reaction energy 35.4 kcal/mol
→ COC1CCCC1=N: reaction energy -0.1 kcal/mol


**S[C@@H]1C[C@H]2CCC[C@]2(Br)C1**
→ Br.S[C@H]1CC2=CCC[C@@H]2C1: reaction energy 18.2 kcal/mol  (loss of hydrogen bromide)
→ C[C@H]1CCC[C@]1(Br)CC=S: reaction energy 8.5 kcal/mol
→ C[C@@]1(Br)CCC[C@@H]1CC=S: reaction energy 7.2 kcal/mol
→ SC1CCCC/C=C(/Br)C1: reaction energy 12.5 kcal/mol
→ Br[C@]12CCC[C@@H]1CSCC2: reaction energy -11.4 kcal/mol